Computed reactions and their energies (electronic energies, gas phase; products apart; closed-shell steps only)

O[SiH2]OCc1ccccc1
- O[Si@H]1OCC2=CCC=C[C@@H]21: energy change 45 ± 3 kJ/mol
- O[Si@H]1OCC2=CCC=C[C@H]21: energy change 41 ± 3 kJ/mol
- C1=CCC2(C=C1)CO[SiH2]O2: energy change 120 ± 3 kJ/mol
- C1=C[C@H]2CO[SiH2]O[C@@H]2C=C1: energy change 116 ± 3 kJ/mol
N#CC[SiH2]OCOC(F)(F)F
- C=O.N#CC[SiH2]OC(F)(F)F: energy change 59 ± 3 kJ/mol  (loss of formaldehyde)
- C=O.N#CC[SiH2]F.O=C(F)F: energy change 58 ± 3 kJ/mol
- C=C=N[SiH2]OCOC(F)(F)F: energy change 44 ± 3 kJ/mol  ([1,3] shift of a group)
- N#CC[SiH3].O=COC(F)(F)F: energy change 152 ± 3 kJ/mol
- N=C=C[SiH2]OCOC(F)(F)F: energy change 85 ± 3 kJ/mol
- N=C1C[SiH2]OC1OC(F)(F)F: energy change 11 ± 3 kJ/mol
CO[SiH2]c1ccc(OC)cc1
- C.COc1ccc([SiH]=O)cc1: energy change 54 ± 3 kJ/mol  (loss of methane)
- C=O.CO[SiH2]c1ccccc1: energy change 58 ± 3 kJ/mol  (loss of formaldehyde)
CC(C)(C)CO[SiH2]CO
- C[SiH](O)OCC(C)(C)C: energy change -235 ± 3 kJ/mol
- C=O.CC(C)(C)C[O+]=[SiH-].[H][H]: energy change 293 ± 3 kJ/mol
- C=[SiH]OCC(C)(C)C.O: energy change 105 ± 3 kJ/mol  (loss of water)
- CC(C)(C)C=O.OC[SiH3]: energy change 186 ± 3 kJ/mol
- CC(C)(C)CO.OC=[SiH2]: energy change 305 ± 3 kJ/mol
- CC(C)(C)C.O=[SiH]CO: energy change 94 ± 3 kJ/mol
O=C[SiH2]OCC(F)F
- FC(F)CO[SiH]1CO1: energy change -56 ± 2 kJ/mol
- O/C=[SiH]/OCC(F)F: energy change 109 ± 2 kJ/mol  ([1,3] hydrogen shift)
- O=C[SiH](F)OCCF: energy change -199 ± 2 kJ/mol
- F.O=C[SiH2]O/C=C/F: energy change 96 ± 2 kJ/mol  (loss of hydrogen fluoride)
- F.O=C[SiH2]O/C=C\F: energy change 84 ± 2 kJ/mol  (loss of hydrogen fluoride)
- C=C(F)F.O=C[SiH2]O: energy change 61 ± 2 kJ/mol
- O=C[SiH2]OC(F)CF: energy change 1 ± 2 kJ/mol
C=C[SiH2]OCCF
- C=CO[SiH2]C=C.F: energy change 40 ± 2 kJ/mol  (loss of hydrogen fluoride)
- C=C[SiH](F)OCC: energy change -248 ± 2 kJ/mol
- C=CF.C=C[SiH2]O: energy change 53 ± 2 kJ/mol
- FCC1CCO[SiH2]1: energy change -67 ± 2 kJ/mol
- C=C[SiH3].O=CCF: energy change 195 ± 2 kJ/mol
- FC1CCCO[SiH2]1: energy change -67 ± 2 kJ/mol
- FC1CC[SiH2]OC1: energy change -93 ± 2 kJ/mol
NC[SiH2]OCc1ccc(F)cc1
- C=C1C=CC(F)=CC1.NC[SiH]=O: energy change 223 ± 4 kJ/mol
- NC[Si@H]1OCC2=CCC(F)=C[C@@H]21: energy change 32 ± 4 kJ/mol
C#CC[SiH2]OCc1ccc(C(F)(F)F)cc1
- C#CC[SiH3].O=Cc1ccc(C(F)(F)F)cc1: energy change 173 ± 5 kJ/mol
- C#CC[SiH]=O.Cc1ccc(C(F)(F)F)cc1: energy change 92 ± 5 kJ/mol
[SiH3]OCc1ccc(Cl)cc1
- ClC1=CC2[SiH2]OCC2=CC1: energy change 39 ± 3 kJ/mol
- ClC1=CCC2=CC1[SiH2]OC2: energy change 187 ± 3 kJ/mol
- Cc1ccc(Cl)cc1.O=[SiH2]: energy change 95 ± 3 kJ/mol
- [SiH3]OC=C1C=CC(Cl)C=C1: energy change 92 ± 3 kJ/mol  ([1,5] hydrogen shift)
CC#C[SiH2]OCB(O)O
- CC#C[SiH2]OB(O)CO: energy change 14 ± 3 kJ/mol
- OB(O)CO[SiH2]C1=CC1: energy change 125 ± 3 kJ/mol
- CC#C[SiH3].O=CB(O)O: energy change 207 ± 3 kJ/mol
COC[SiH2]OCN
- C=O.COC[SiH2]N: energy change 109 ± 2 kJ/mol  (loss of formaldehyde)
- C=N.COC[SiH2]O: energy change 62 ± 2 kJ/mol
- COC[SiH3].NC=O: energy change 116 ± 2 kJ/mol
CO[SiH2]Cl
- C=O.[SiH3]Cl: energy change 214 ± 1 kJ/mol  (loss of formaldehyde)
- C1O[SiH2]1.Cl: energy change 295 ± 1 kJ/mol  (loss of hydrogen chloride)
- C[Cl+][SiH2][O-]: energy change 223 ± 1 kJ/mol  ([1,3] shift of a group)
- C.O=[SiH]Cl: energy change 82 ± 1 kJ/mol  (loss of methane)
- Cl[SiH]1CO1.[H][H]: energy change 209 ± 1 kJ/mol  (loss of hydrogen)
- C[SiH](O)Cl: energy change -110 ± 1 kJ/mol